[1,2] shift of a group, calculated (electronic energies, gas phase; closed-shell steps only)

(barrier; kJ/mol)
Cn1[c-][n+](C)cc1C1CCC1 | Cc1nc(C2CCC2)cn1C | 251 ± 3
O=C(F)C1(Br)OCCS1 | [O-]/C(F)=C1/OCC[S+]1Br | 131 ± 3
O=[N+]([O-])[C@H]1[C@@H]2[C@@H](C(F)F)[C@@H]21 | O=NO[C@H]1[C@@H]2[C@@H](C(F)F)[C@H]12 | 251 ± 3
BC(C)(N)C(C)(C)O | C[BH2-]C(=[NH2+])C(C)(C)O | 38 ± 2
O=CP(Cl)#[N+][S-] | O=C/[N+]([S-])=P/Cl | 66 ± 9
CC(=O)CC=[N+]=[N][Al-]([Cl])([Cl])[Cl] | CC(=O)C/C=N/[N](Cl)[Al]([Cl])[Cl] | 464 ± 9
C=C=C(C)C(C)(S)Cl | C=[C-]/C(C)=C(\C)[SH+]Cl | 149 ± 2
BC(C)(N)C(C)(C)O | CC(=[NH2+])[BH2-]C(C)(C)O | 65 ± 2
B[C@@H]1O[C@@H]1F | FC1[BH2-]C=[O+]1 | 104 ± 1
C#CC1(CO)OOS1 | C#CC1(CO)OS1=O | 41 ± 9